Computed reactions, easiest found (gas phase, no zero-point energy; products apart; closed-shell steps only; machine-learned potential, ±1.8 kJ/mol)

Reactant: C=C=CCCCl
Product: C#CC.C=CCl
Reaction energy: +105 kJ/mol
Barrier: 244 kJ/mol

Reactant: C=C=CCCCl
Product: C=C=CC=C.Cl
Reaction energy: +64 kJ/mol
Barrier: 251 kJ/mol

Reactant: C=C=CCCCl
Product: C=C1CC1CCl
Reaction energy: +22 kJ/mol
Barrier: 316 kJ/mol

Reactant: C=C=CCCCl
Product: ClC1CC=CC1
Reaction energy: -122 kJ/mol
Barrier: 446 kJ/mol